Computed reactions, easiest found (gas phase, no zero-point energy; products apart; closed-shell steps only; ±2 kJ/mol)

NNC/C=C(\N)Cl
  Cl.N=C=CCNN   activation energy 194 kJ/mol   ΔE 111 kJ/mol  (loss of hydrogen chloride)